Addition, calculated (gas phase, no zero-point energy; relative to separate molecules; closed-shell steps only)

(barrier, reaction energy; kcal/mol)
CCCC=C=O.NO>>CCC/C=C(\[O-])[NH2+]O  3.9 ± 0.6  -3.6 ± 0.6
CC(N)=C=O.Cl>>CC(N)C(=O)Cl  14.8 ± 0.4  -34.2 ± 0.4
C=CO.CC(=O)CC=C=O>>CC(=O)C/C=C(/O)CC=O  15.7 ± 0.4  -26.1 ± 0.4
C=C1CCBO1.N=CC(O)ON>>NO[C@@H](O)[C@H](N)CC1=CCBO1  30.0 ± 0.8  -22.6 ± 0.8
C=NP(C)CO.N=C(Cl)CS>>CP(CO)NCN/C(Cl)=C\S  32.5 ± 0.8  -16.7 ± 0.8
O/C=C\CS.SSC1=NNC1>>OC[C@@H](CS)[C@]1(SS)CN=N1  33.5 ± 0.8  -22.6 ± 0.8
C=CO.CC(=O)CC=C=O>>C/C(=C\C=C=O)OC(C)O  34.8 ± 0.4  -12.2 ± 0.4
N/C=C(/O)F.O=C1OCC1=S>>O/C(F)=C/NC1(O)OCC1=S  37.0 ± 0.8  -1.7 ± 0.8
CC=C=O.NO>>CCC(=O)NO  37.7 ± 0.4  -39.8 ± 0.4
CO.COC(=O)C(C)=C=O>>COC(=O)C(C)C(=O)OC  39.2 ± 0.4  -34.8 ± 0.4
F.NC(=O)CC=C=O>>NC(=O)C/C=C(/O)F  40.3 ± 0.6  -7.4 ± 0.6
Cl.O=C=CCc1cccs1>>O=C=CC[C@@H]1SC=C[C@H]1Cl  41.0 ± 0.7  +1.2 ± 0.7
NCC=C=O.c1ccoc1>>N/C=C/C(=O)C1CC=CO1  42.7 ± 0.7  -22.1 ± 0.7
CC(=O)NC(C)=C=O.NO>>CC(=C=O)NC(C)(O)NO  43.2 ± 0.7  +0.9 ± 0.7
N#Cc1ccc(CC=C=O)cc1.[SiH4]>>N#Cc1ccc(CCC(=O)[SiH3])cc1  56.3 ± 0.9  -27.0 ± 0.9